Computed barriers and reaction energies (gas phase, electronic energies; products apart; closed-shell steps only)

C1C/[C:4](=[CH:3]/C(=[CH2:1])[OH:2])SS1>>C1C[C@H:4]([C@@H:3]2C(=[O:2])[CH2:1]2)SS1
broken O2–H5; formed C1–C3, C4–H5
barrier 63.2 ± 0.7 kcal/mol, ΔE 19.8 ± 0.6 kcal/mol

OC(/C=[C:2]1/C[CH2:3]SS1)=[CH2:1]>>O/C(=C/[C@:2]12C[C@H:3]1SS2)[CH3:1]
broken C3–H4; formed C1–H4, C2–C3
barrier 75.5 ± 0.6 kcal/mol, ΔE 25.7 ± 0.6 kcal/mol

C(=C1\CCSS1)/[C:2](=[CH2:1])[OH:3]>>C(=C1\CCSS1)/[C:2]#[CH:1].[OH2:3]
broken C1–H4, C2–O3; formed O3–H4
barrier 83.9 ± 0.6 kcal/mol, ΔE 29.2 ± 0.6 kcal/mol

OC(/C=C1\SSC[CH2:2]1)=[CH2:1]>>O/C(=C\C1=[CH:2]CSS1)[CH3:1]
broken C2–H3; formed C1–H3
barrier 84.1 ± 0.7 kcal/mol, ΔE -3.5 ± 0.6 kcal/mol

CCC[CH2:1]/C=C(/CC)[OH:2]>>CCC/[CH:1]=C\C(CC)=[O:2].[H:3][H:4]
broken C1–H3, O2–H4; formed H3–H4
barrier 62.0 ± 0.4 kcal/mol, ΔE 24.5 ± 0.4 kcal/mol

CCCC/[CH:1]=C(/CC)[OH:2]>>CCCC[CH2:1]C(CC)=[O:2]
broken O2–H3; formed C1–H3
barrier 63.0 ± 0.4 kcal/mol, ΔE -10.3 ± 0.4 kcal/mol

CC/C(=C/[CH2:2][CH2:1]CC)[OH:3]>>CCC(C=[CH2:2])=[O:3].CC[CH3:1]
broken C1–C2, O3–H4; formed C1–H4
barrier 64.8 ± 0.4 kcal/mol, ΔE 12.3 ± 0.4 kcal/mol

CCCC/C=[C:1](\[OH:2])[CH2:3]C>>CCCCC=[C:1]=[O:2].C[CH3:3]
broken C1–C3, O2–H4; formed C3–H4
barrier 90.9 ± 0.4 kcal/mol, ΔE 18.4 ± 0.4 kcal/mol

C=[C:1]1N=CC(CN)=C(O)[S:2]1>>C=[C:1]=N/C=C(/CN)C(O)=[S:2]
broken C1–S2
barrier 32.5 ± 0.7 kcal/mol, ΔE 23.2 ± 0.7 kcal/mol

C=C1N=CC(CN)=[C:1]([OH:2])[S:3]1>>C=C(/N=C\C(CN)=[C:1]=[O:2])[SH:3]
broken C1–S3, O2–H4; formed S3–H4
barrier 59.6 ± 0.7 kcal/mol, ΔE 23.4 ± 0.7 kcal/mol

NCC1=[C:2]([OH:3])[S:4]C(=[CH2:1])N=C1>>NCC(/C=N\C([CH3:1])=[S:4])=[C:2]=[O:3]
broken C2–S4, O3–H5; formed C1–H5
barrier 79.2 ± 0.7 kcal/mol, ΔE 13.7 ± 0.7 kcal/mol

CC[CH:1](C1=C([CH3:3])C1)[Br:2]>>CC/[CH:1]=C1\CC1=[CH2:3].[BrH:2]
broken C1–Br2, C3–H4; formed Br2–H4
barrier 37.2 ± 0.6 kcal/mol, ΔE 19.6 ± 0.6 kcal/mol

CC[CH:1](C1=C(C)[CH2:3]1)[Br:2]>>CC/[CH:1]=C1C(C)=[CH:3]\1.[BrH:2]
broken C1–Br2, C3–H4; formed Br2–H4
barrier 44.1 ± 0.6 kcal/mol, ΔE 25.8 ± 0.6 kcal/mol

CC1=C([CH:3]([CH2:2][CH3:1])[Br:4])C1>>CC1=C([CH:3]([CH3:1])[CH2:2][Br:4])C1
broken C1–C2, C3–Br4; formed C1–C3, C2–Br4
barrier 70.5 ± 0.6 kcal/mol, ΔE 0.2 ± 0.6 kcal/mol